Isomers, calculated energies in eV (gas phase, no zero-point energy; best shapes found; machine-learned potential, ±0.02 eV)

CN(C)CCC(=O)OC(F)(F)F  0.00
CN(CC=O)CCOC(F)(F)F  0.80
CN(C)CC(C=O)OC(F)(F)F  0.82

O=CC(CO)CC(F)F  0.00
O/C=C(\CO)CC(F)F  0.36
O[C@H]1OC[C@H]1CC(F)F  0.52

FCC1CCC=N1  0.00
N[C@H]1CC=C[C@@H]1F  0.09
F[C@H]1CC[C@@H]2N[C@H]12  0.45
F[C@H]1[C@H]2CC[C@@H]1N2  0.73
CC[C@H]1N=C[C@H]1F  1.08

CC1(C)CC([SiH3])=CO1  0.00
CC1=C[C@H]([SiH3])[C@H](O)C1  0.08
C=C1C[C@H](O)[C@@H]([SiH3])C1  0.30
C=C(C)CC([SiH3])C=O  0.44
C=C1COCC([SiH3])C1  0.57